Computed reactions, easiest found (electronic energies, gas phase; relative to separate molecules; products apart, ions in contact; closed-shell steps only; machine-learned potential)

Reactant: CN1CCOCC1(C)CS
Product: C=C(CS)COCCNC
Barrier: 307 ± 3 kJ/mol
Reaction energy: 77 ± 3 kJ/mol

Reactant: CN1CCOCC1(C)CS
Product: C=S.CC1COCCN1C
Barrier: 345 ± 3 kJ/mol
Reaction energy: 111 ± 3 kJ/mol

Reactant: CN1CCOCC1(C)CS
Product: CCN(C)C(C)(C=O)CS
Barrier: 406 ± 9 kJ/mol
Reaction energy: 19 ± 3 kJ/mol

Reactant: CN1CCOCC1(C)CS
Product: CN(CC=O)C(C)(C)CS
Barrier: 409 ± 9 kJ/mol
Reaction energy: 22 ± 3 kJ/mol

Reactant: CN1CCOCC1(C)CS
Product: CN1CCOCC(CS)C1
Barrier: 503 ± 3 kJ/mol
Reaction energy: 29 ± 3 kJ/mol

Reactant: NN1C(Cl)=C1C(=O)F
Product: [NH2+]=NC(Cl)=C=C([O-])F
Barrier: 12 ± 2 kJ/mol
Reaction energy: -32 ± 9 kJ/mol

Reactant: NN1C(Cl)=C1C(=O)F
Product: NC1(Cl)N=C1C(=O)F
Barrier: 114 ± 3 kJ/mol
Reaction energy: -214 ± 2 kJ/mol

Reactant: NN1C(Cl)=C1C(=O)F
Product: NC1(C(=O)F)N=C1Cl
Barrier: 160 ± 2 kJ/mol
Reaction energy: -241 ± 2 kJ/mol

Reactant: ClCC1=CON1.O=CBr
Product: O=C[NH+]1OC=C1CCl.[Br-]
Barrier: 27 ± 3 kJ/mol
Reaction energy: 25 ± 3 kJ/mol

Reactant: ClCC1=CON1.O=CBr
Product: O=C[C@@H]1ON[C@@]1(Br)CCl
Barrier: 72 ± 3 kJ/mol
Reaction energy: -83 ± 3 kJ/mol

Reactant: ClCC1=CON1.O=CBr
Product: OC(Br)N1OC=C1CCl
Barrier: 134 ± 3 kJ/mol
Reaction energy: -52 ± 3 kJ/mol

Reactant: ClCC1=CON1.O=CBr
Product: ClCC1=NOC1OCBr
Barrier: 165 ± 3 kJ/mol
Reaction energy: -83 ± 3 kJ/mol

Reactant: ClCC1=CON1.O=CBr
Product: Cl/C=C1\NOC1OCBr
Barrier: 177 ± 3 kJ/mol
Reaction energy: -32 ± 3 kJ/mol

Reactant: CC(F)(F)N=O.O=CC1=CC1O
Product: O=NC(F)(F)C[C@@H]1/C(=C\O)[C@H]1O
Barrier: 238 ± 4 kJ/mol
Reaction energy: -111 ± 4 kJ/mol